Calculated reactions (electronic energies, gas phase; relative to separate molecules; closed-shell steps only; from a machine-learned potential)

reaction, barrier (kcal/mol)
C1=CC(C2CC2)C=CN1 -> C1=NC[C@@H]2[C@H]1[C@@H]2C1CC1 | 72.0 ± 0.6
C1=CC(C2CC2)C=CN1 -> C1=CC1.C1=CCNC=C1 | 79.7 ± 0.7
C1=CC(C2CC2)C=CN1 -> C1=C(C2CC2)C[C@@H]2N[C@H]12 | 80.8 ± 2.1
C1=CC(C2CC2)C=CN1 -> C1CC1.c1ccncc1 | 85.3 ± 0.7
C=CSCBr.OC1NNC1=S -> C[C@@H](SCBr)SC1=NN[C@H]1O | 24.2 ± 0.8
C=CSCBr.OC1NNC1=S -> CC(SCBr)SC1=C(O)NN1 | 34.0 ± 0.8
C=CSCBr.OC1NNC1=S -> C[C@@H](O[C@@H]1NNC1=S)SCBr | 43.4 ± 0.8
COC(O)(CON)N(C)C -> CN(C)C(=O)CON.CO | 34.0 ± 0.7
COC(O)(CON)N(C)C -> CNC.COC(=O)CON | 35.4 ± 0.7
FCC1C=CNC=C1 -> FCC1C=CN[C]C1 | 64.8 ± 0.6
FCC1C=CNC=C1 -> FC[C@@H]1[C@@H]2C=NC[C@@H]21 | 72.4 ± 0.6
FCC1C=CNC=C1 -> FC[C@@H]1[C@H]2C=NC[C@H]21 | 72.7 ± 0.6
FCC1C=CNC=C1 -> CF.c1ccncc1 | 81.0 ± 0.6
FCC1C=CNC=C1 -> FCC1=C[C@@H]2N[C@@H]2C1 | 81.8 ± 2.1
FCC1C=CNC=C1 -> C#CC(/C=C\N)CF | 115.4 ± 0.6